Computed activation energies (electronic energies, gas phase; closed-shell steps only)

C[C@@H]1SC[C:3](=O)[C@:2]1(C)C#[C:1]C>>CC1SC[C:3](=O)[C:1](C)=C=[C:2]1C
broken C2–C3; formed C1–C3
Ea = 55.4 ± 0.8 kcal/mol

CC#C[C@@]1(C)C(=O)C[S:1][C@H:2]1[CH3:3]>>CC#CC(C)(C(=O)C[SH:1])[CH:2]=[CH2:3]
broken S1–C2, C3–H4; formed S1–H4
Ea = 72.2 ± 0.8 kcal/mol

CC#C[C@:1]1([CH3:2])[C@H](C)SC[C:3]1=O>>CC#C[C:1](C(C)SC[CH:3]=O)=[CH2:2]
broken C1–C3, C2–H4; formed C3–H4
Ea = 78.6 ± 0.8 kcal/mol

C=C[C@](C)(CC)O[C@@H:1]([OH:2])[O:3]C>>C=CC(C)(CC)O[CH:1]=[O:2].C[OH:3]
broken C1–O3, O2–H4; formed O3–H4
Ea = 41.1 ± 0.4 kcal/mol

C=C[C@](C)(CC)[O:1][C@H:2](OC)[OH:3]>>C=CC(C)(CC)[OH:1].CO[CH:2]=[O:3]
broken O1–C2, O3–H4; formed O1–H4
Ea = 42.0 ± 0.4 kcal/mol

CC[C@@:2](C)(C=[CH2:1])[O:3][C@@H:4](O)OC>>CC/[C:2](C)=C/[CH3:1].CO[C:4](O)=[O:3]
broken C2–O3, C4–H5; formed C1–H5
Ea = 45.8 ± 0.5 kcal/mol

CC[C@](C)(O[C@H](OC)[OH:3])[CH:2]=[CH2:1]>>CC[C@]1(C)O[C@H](OC)[O:3][CH2:1][CH2:2]1
broken O3–H4; formed C1–O3, C2–H4
Ea = 71.0 ± 0.4 kcal/mol

COC1=[C:1](C)[CH2:2]C=C1F>>COC1=C(F)C=[CH:2][CH:1]1C
broken C2–H3; formed C1–H3
Ea = 33.7 ± 0.6 kcal/mol

COC1=C(C)[CH2:1][CH:2]=C1F>>COC1=C(F)[CH2:2][CH:1]=C1C
broken C1–H3; formed C2–H3
Ea = 34.2 ± 0.6 kcal/mol

COC1=C([CH3:1])C[CH:2]=C1F>>COC1=C(F)[CH2:2]CC1=[CH2:1]
broken C1–H3; formed C2–H3
Ea = 75.5 ± 0.7 kcal/mol

C[C:2]1=C(O[CH3:1])C(F)=CC1>>C[CH:2]1CC=C(F)[C-]1[O+]=[CH2:1]
broken C1–H3; formed C2–H3
Ea = 80.7 ± 2.1 kcal/mol

CC1(C)CC1C1=C[NH:1][O:2]1>>CC1(C)CC1C(C=[NH:1])=[O:2]
broken N1–O2
Ea = 17.3 ± 0.6 kcal/mol

C[C:1]1([CH3:2])C[CH:3]1C1=[CH:4]NO1>>C[C:1](C/[CH:3]=C1/ON[CH2:4]1)=[CH2:2]
broken C1–C3, C2–H5; formed C4–H5
Ea = 40.3 ± 0.7 kcal/mol

CC1(C)CC1[C:1]1=[CH:2]NO1>>CC1(C)C[C@@H]1[C@H:1]1ON[C:2]1
broken C2–H3; formed C1–H3
Ea = 60.5 ± 0.6 kcal/mol

CCCC1(CC)C[NH:1][CH2:2][O:3]1>>CCCC(CC)(C[N:1]=[CH2:2])[OH:3]
broken N1–H4, C2–O3; formed O3–H4
Ea = 60.4 ± 0.7 kcal/mol

CCC[C:1]1(CC)[CH2:2]NC[O:3]1>>CCC/[C:1](CC)=[CH:2]\NC[OH:3]
broken C1–O3, C2–H4; formed O3–H4
Ea = 81.6 ± 0.7 kcal/mol

CCC[C:1]1(CC)CN[CH2:2][O:3]1>>CCC[CH:1](CC)CN[CH:2]=[O:3]
broken C1–O3, C2–H4; formed C1–H4
Ea = 90.0 ± 2.1 kcal/mol

CCC[C:1]1([CH2:2]C)OCN[CH2:3]1>>CCC/[C:1](OCN[CH3:3])=[CH:2]/C
broken C1–C3, C2–H4; formed C3–H4
Ea = 106.8 ± 0.7 kcal/mol

CC[CH2:1][C:2]1(CC)OCN[CH2:3]1>>CC[C:2]1=[CH:3]NCO1.CC[CH3:1]
broken C1–C2, C3–H4; formed C1–H4
Ea = 116.1 ± 0.7 kcal/mol

C=C/[C:1](CC)=[C:2](\F)C(CO)[OH:3]>>C=C[C@@H:1](CC)[C@:2]1(F)[C@@H](CO)[O:3]1
broken O3–H4; formed C1–H4, C2–O3
Ea = 74.6 ± 0.8 kcal/mol

C=C/[C:1](C[CH3:2])=[C:3](\F)C(O)CO>>C=C[C:1]1([C@@H:3](F)[C@@H](O)CO)C[CH2:2]1
broken C2–H4; formed C1–C2, C3–H4
Ea = 78.0 ± 2.2 kcal/mol

C=C/C(=C(\F)[CH:3](O)CO)[CH2:1][CH3:2]>>C=CC(/C(F)=[C:3](/O)CO)=[CH2:1].[CH4:2]
broken C1–C2, C3–H4; formed C2–H4
Ea = 85.2 ± 0.8 kcal/mol